[1,3] shift of a group, calculated reaction energy and barrier (gas phase, electronic energies; closed-shell steps only)

reaction energy, barrier in kcal/mol
C1=CCC2=CCC=1O2>>O=C1CC=C=C2CC12  -33.7 ± 0.3  16.7 ± 0.4
N[C@@]12S[C@@H]1C=C2N=C=C(Cl)Br>>N[C@@]12C=C[C@]1(N=C=C(Cl)Br)S2  3.8 ± 0.8  17.5 ± 0.8
C=C1C/C1=C1\NS1>>C=C1CC12SC2=N  -25.0 ± 0.5  20.3 ± 2.1
COC(=S)N1N/C1=N\O>>COC(=S)N1C(=N)N1O  -6.4 ± 0.6  24.1 ± 2.1
C=C=C=C(F)N=C=O>>C=C=C=C=NC(=O)F  7.8 ± 0.6  45.4 ± 0.6
NC1COC(O)=C1F>>N[C@@H]1C[C@]1(F)C(=O)O  -16.0 ± 0.6  45.6 ± 2.1
C=[N+]=C=C[O-]>>[C-]#[N+]CC=O  -29.1 ± 0.4  46.2 ± 0.3
C=C1S[C@@H]2ON1C[C@H]2OC>>CO[C@@H]1CN=C2CO[C@H]1S2  -1.3 ± 0.7  49.0 ± 2.1
C#CC(C)(S)CC>>CCC(C)=C=CS  -3.9 ± 0.5  53.4 ± 0.6
CCCOC(=C=C=N)NC>>CCCC(=C=N)C(=O)NC  -37.6 ± 0.7  53.9 ± 0.7
CCCCSC#N>>CCCCN=C=S  -3.5 ± 0.5  65.4 ± 0.5
CNC([O-])=C=[S+]C(Br)OC>>COC(=N)[C]SC(Br)OC  18.8 ± 0.7  76.2 ± 0.7
CO/C(=C(/F)C(C)F)N1CC1>>C[C@@H](F)[C@@](C)(F)C(=O)N1CC1  -36.8 ± 0.8  76.6 ± 0.8
C=C(SN=O)N(C)CC>>CCC/C(=N/C)SN=O  -10.2 ± 0.6  81.0 ± 0.7
COC(C)(C)C(C)C#CN>>COC(C)(C)C=C=C(C)N  -3.8 ± 0.7  81.6 ± 2.1